Isomers, calculated energies in kJ/mol (gas phase, electronic energies; best shapes found)

isomer,energy
C[C@]1(O)C[C@@H]2P[C@@H]2[C@@H]1Cl,0
C[C@]1(O)C=C[C@H](P)[C@@H]1Cl,8 ± 3
CC(=O)/C=C\C(P)CCl,22 ± 3
C=C[C@H](P)[C@H](Cl)C(C)=O,37 ± 3
C[C@]12O[C@H]1C[C@H](P)[C@@H]2Cl,61 ± 3

isomer,energy
CC(/C=C\C=N)CO,0
CC(/C=C/C=N)CO,4 ± 2
C[C@@H]1CO[C@H]2C[C@@H]1N2,24 ± 2
C[C@H](CO)[C@@H]1CC=N1,36 ± 2
C[C@H](CO)[C@@H]1C=CN1,73 ± 2

isomer,energy
C[C@H](O)C[C@@H](N)C(N)=O,0
C[C@H](O)C[C@@H](N)C(=N)O,75 ± 3
CC(O)C/C(N)=C(/N)O,104 ± 3

isomer,energy
CN(C)C(/N=C\Cl)=N/O,0
CN(C)C(=N/O)/N=C/Cl,5 ± 9
CN(C)C(=[N+]=CCl)N[O-],54 ± 9
C/N=C(\N=O)N(C)CCl,74 ± 9
CN(C)/C(N=O)=N/CCl,85 ± 9